Partners for COCC(C)(C)C: lowest computed barriers found (electronic energies, gas phase; reactants and products apart; closed-shell steps only)

| partner | products | barrier (kcal/mol) | reaction energy (kcal/mol) |
|---|---|---|---|
| ozone | CC(C)(C)COCOOO | 17.6 ± 2.1 | -51.3 ± 0.4 |
| hydroxyborane | C.CC(C)(C)COBO | 55.2 ± 0.7 | -54.6 ± 0.6 |
| 1,3-butadiene | C=CC(C)CC(C)(C)COC | 59.3 ± 2.0 | -18.9 ± 0.4 |
| silane | CC(C)(C)C.CO[SiH3] | 67.1 ± 0.7 | -37.1 ± 0.6 |
| water | CC(C)(C)CO.CO | 77.8 ± 0.4 | 5.2 ± 0.3 |
| ammonia | CC(C)(C)CO.CN | 79.8 ± 0.6 | 1.4 ± 0.6 |
| acetic acid | COCC(C)(C)CC(C)(O)O | 83.5 ± 0.4 | 1.4 ± 0.5 |
| vinyl alcohol | CO[C@H]([C@@H](C)O)C(C)(C)C | 89.4 ± 0.5 | -20.2 ± 0.4 |
| methanethiol | CC(C)(C)CCS.CO | 97.5 ± 0.7 | -6.4 ± 0.6 |